Loss of ammonia, calculated reaction energy and barrier (electronic energies, gas phase; products apart; closed-shell steps only; from a machine-learned potential)

reaction energy, barrier in eV
- COC(N)(O)N(N)CCS → COC(=O)N(N)CCS.N: -0.43 ± 0.03, 1.53 ± 0.03
- CC(N)(O)C#CCOBr → CC(=O)C#CCOBr.N: 0.31 ± 0.03, 1.76 ± 0.03
- C[C@@H](C=O)[C@@H](N)O → CC(C=O)C=O.N: 0.62 ± 0.02, 1.74 ± 0.02
- CCOCN(N)CON → CCOCN(N)C=O.N: -2.16 ± 0.03, 2.65 ± 0.09
- C=CC/C(=N/O)C(N)=O → C=CCC(=C=O)N=O.N: 2.08 ± 0.03, 2.28 ± 0.03
- N[C@@H]1C[C@H](O)[C@@](N)(O)C1 → N.N[C@H]1CC(=O)[C@@H](O)C1: 0.32 ± 0.03, 1.75 ± 0.03